[1,4] hydrogen shift, calculated barrier and reaction energy (gas phase, no zero-point energy; closed-shell steps only; machine-learned potential)

(barrier, reaction energy; kJ/mol)
CC(=O)C(=O)N(C)CF>>C=C([O-])/C(O)=[N+](\C)CF  201 ± 3  180 ± 3
BrC1C=C=NCS1>>BrC1C[C]N=CS1  207 ± 2  50 ± 2
C=C(C#CSC)C#CN(C)O>>C=C(C#CSC)C=C=[N+](C)[O-]  217 ± 3  -16 ± 3
O=CC(O)=C=S>>O=CC([O-])=C=[SH+]  250 ± 9  158 ± 2
C=C=C1N=CCC1(Cl)OCF>>C#C[C-]1[NH+]=CCC1(Cl)OCF  349 ± 3  114 ± 3